Calculated reactions, lowest barriers found (gas phase, no zero-point energy; products apart; closed-shell steps only)

**C=C1SN=CC1=N**

| product | barrier (kcal/mol) | reaction energy (kcal/mol) |
|---|---|---|
| C#N.C=C1SC1=N | 72.4 ± 2.1 | +35.8 ± 0.5 |
| C=C1SN[C]C1=N | 78.3 ± 0.5 | +37.3 ± 0.5 |
| C=CS/N=C\C#N | 99.0 ± 0.5 | +12.6 ± 0.5 |
| C=NSC(=C)C#N | 103.6 ± 0.5 | +12.7 ± 0.5 |

**CC1=NN=C=C(CN)C1**

| product | barrier (kcal/mol) | reaction energy (kcal/mol) |
|---|---|---|
| C=C(C#N)CN.CC#N | 4.3 ± 0.6 | -54.0 ± 0.7 |
| CC1C=C(CN)[C]N=N1 | 56.5 ± 0.6 | +17.4 ± 0.7 |

**CC(N)OCN=O**

| product | barrier (kcal/mol) | reaction energy (kcal/mol) |
|---|---|---|
| CC1NN(O)CO1 | 40.0 ± 0.5 | -2.0 ± 0.5 |
| C=NO.CC(N)=O | 40.0 ± 0.5 | -25.9 ± 0.5 |
| CC=N.O=NCO | 50.7 ± 0.5 | +13.1 ± 0.5 |
| C=CN.O=NCO | 53.4 ± 0.5 | +16.1 ± 0.5 |
| CC(N)O/C=N/O | 59.8 ± 0.5 | -19.8 ± 0.5 |
| C.N=COCN=O | 91.3 ± 2.1 | +11.9 ± 0.5 |